Partners for NCN: lowest computed barriers found (gas phase, electronic energies; relative to separate molecules; products apart, ions in contact; closed-shell steps only; from a machine-learned potential)

hydrogen chloride: NC[NH3+].[Cl-], barrier -1 ± 1 kJ/mol, ΔE -42 ± 1 kJ/mol
ozone: NC(N)OOO, barrier 54 ± 9 kJ/mol, ΔE -237 ± 2 kJ/mol
methylenetrimethylphosphorane: CP(C)(C)(C)NCN, barrier 84 ± 2 kJ/mol, ΔE -37 ± 2 kJ/mol
nitrone: CN(O)CNCN, barrier 95 ± 2 kJ/mol, ΔE -66 ± 2 kJ/mol
dimethylborane: CB(C)C(N)N.[H][H], barrier 127 ± 2 kJ/mol, ΔE +27 ± 2 kJ/mol
acetic acid: CC(=O)NCN.O, barrier 155 ± 2 kJ/mol, ΔE -22 ± 2 kJ/mol
phosphine: C=N.N.P, barrier 191 ± 1 kJ/mol, ΔE +65 ± 1 kJ/mol
2-methoxybutadiene: C=CC(C)(NCN)OC, barrier 258 ± 3 kJ/mol, ΔE -55 ± 3 kJ/mol